Calculated barriers (gas phase, electronic energies; closed-shell steps only)

C[C@]([SiH3])(CBr)[C@H:1]1[NH:2][O:3]1>>CC([SiH3])(CBr)[C:1]([NH2:2])=[O:3]
broken C1–H4, N2–O3; formed N2–H4
Ea = 38.3 ± 2.1 kcal/mol

C[C@@:1](CBr)([SiH3:2])[C@H:3]1N[O:4]1>>C/[C:1](CBr)=[CH:3]/N[O:4][SiH3:2]
broken C1–Si2, C3–O4; formed Si2–O4
Ea = 40.8 ± 0.6 kcal/mol

C[C@@:1](CBr)([SiH3:2])[C@@H:3]1O[NH:4]1>>C/[C:1](CBr)=[CH:3]\O[NH:4][SiH3:2]
broken C1–Si2, C3–N4; formed Si2–N4
Ea = 41.9 ± 0.6 kcal/mol

C[C@]([SiH3])(CBr)[C@H:1]1N[O:2]1>>CC([SiH3])(CBr)/[CH:1]=[NH+]\[O-:2]
broken C1–O2
Ea = 43.9 ± 0.6 kcal/mol

C[NH:1][C:2](C)(C#CO)[OH:3]>>C[C:2](C#CO)=[O:3].C[NH2:1]
broken N1–C2, O3–H4; formed N1–H4
Ea = 38.2 ± 0.6 kcal/mol

CN[C:1](C)(C#C[OH:3])[OH:2]>>CN[C:1](C)=C=C=[O:3].[OH2:2]
broken C1–O2, O3–H4; formed O2–H4
Ea = 41.4 ± 0.6 kcal/mol

CN[C:1](C)([OH:2])[C:3]#CO>>CN[C:1](C)=[O:2].OC#[CH:3]
broken C1–C3, O2–H4; formed C3–H4
Ea = 46.7 ± 0.6 kcal/mol

C[NH:1][C:2](C)(C#CO)[OH:3]>>C/[N:1]=[C:2](\C)C#CO.[OH2:3]
broken N1–H4, C2–O3; formed O3–H4
Ea = 49.7 ± 0.6 kcal/mol

CNC(C)(O)[C:1]#C[OH:2]>>CNC(C)(O)[CH:1]=C=[O:2]
broken O2–H3; formed C1–H3
Ea = 64.2 ± 0.6 kcal/mol

CN[C:1](C#CO)([CH3:2])[OH:3]>>CN[C:1](C#CO)=[O:3].[CH4:2]
broken C1–C2, O3–H4; formed C2–H4
Ea = 74.4 ± 0.6 kcal/mol

CC[C:1](=C=[C:2]=C=O)[CH2:3][CH3:4]>>CC[C:1]#C[CH:2]=C=O.[CH2:3]=[CH2:4]
broken C1–C3, C4–H5; formed C2–H5
Ea = 56.3 ± 0.4 kcal/mol

CC[C:1](CC)=[C:2]=[C:3]=[C:4]=O>>CC[C:1]1(CC)[C:2]2=[C:3]1[C:4]2=O
formed C1–C3, C2–C4
Ea = 68.7 ± 0.5 kcal/mol

CC[C:2]([CH2:1]C)=[C:3]=C=C=O>>CC[C@H:2]1[C@@H:1](C)[C:3]1=C=C=O
broken C1–H4; formed C1–C3, C2–H4
Ea = 74.9 ± 2.0 kcal/mol

CC[CH:1](C#[C:2]F)[O:3][NH2:4]>>CC[CH:1]=C=[CH:2]F.[O:3]=[NH:4]
broken C1–O3, N4–H5; formed C2–H5
Ea = 41.2 ± 0.6 kcal/mol

CC[CH:1](C#[C:2]F)O[NH2:3]>>CC[C:1](=C=[CH:2]F)O[NH2:3]
broken C1–H4, N3–H5; formed C2–H5, N3–H4
Ea = 67.5 ± 0.6 kcal/mol

F[C@:1]12[NH:2][C@H:3]1[C@H:4]2Br>>F[C:1](=[NH:2])/[CH:3]=[CH:4]/Br
broken C1–C4, N2–C3
Ea = 16.4 ± 0.4 kcal/mol

F[C@:1]12N[C@H:2]1[C@H:3]2[Br:4]>>F[C:1]1([Br:4])N[CH:2]=[CH:3]1
broken C1–C2, C3–Br4; formed C1–Br4
Ea = 24.4 ± 0.5 kcal/mol

F[C@:1]12[NH:2][C@H:3]1[C@H:4]2Br>>F/[C:1]([CH:3]=[NH:2])=[CH:4]\Br
broken C1–N2, C3–C4
Ea = 32.2 ± 0.4 kcal/mol

F[C@@H]1CO[C@:2]1([OH:1])[F:3]>>FC1CO[C:2]1=[O:1].[FH:3]
broken O1–H4, C2–F3; formed F3–H4
Ea = 36.6 ± 0.5 kcal/mol

F[C@@H]1C[O:3][C@@:2]1(F)[OH:1]>>FC(C[OH:3])[C:2](F)=[O:1]
broken O1–H4, C2–O3; formed O3–H4
Ea = 41.0 ± 0.5 kcal/mol

O[C@:1]1(F)[O:2][CH2:3][C@H:4]1F>>F[CH:4]=[CH2:3].O[C:1](F)=[O:2]
broken C1–C4, O2–C3
Ea = 58.9 ± 0.5 kcal/mol

O[C@:1]1(F)[O:2]C[C@H:3]1[F:4]>>O[C:1](F)([CH:3]1C[O:2]1)[F:4]
broken C1–O2, C3–F4; formed C1–F4, O2–C3
Ea = 72.0 ± 0.5 kcal/mol

O[C@]1(F)O[CH2:1][C@H:2]1[F:3]>>OC1(F)O[CH:1]=[CH:2]1.[FH:3]
broken C1–H4, C2–F3; formed F3–H4
Ea = 79.8 ± 0.5 kcal/mol